Substituent effects on [R]CC(=O)OC(C)C (loss of acetaldehyde), computed (gas phase, no zero-point energy; products apart; closed-shell steps only; lowest routes found; ±0.02 eV)

R = ethyl: CCCC(=O)OC(C)C → CC=O.CCCC(C)=O

barrier, reaction energy (eV)
R = tert-butyl, 4.19, 1.19
R = cyanomethyl, 4.17, 1.14
R = bromo, 3.98, 1.10
R = ethyl, 4.05, 1.16
R = methoxycarbonyl, 4.11, 1.13
R = chloro, 4.00, 1.07